Addition: 25 computed examples (gas phase, electronic energies; relative to separate molecules; closed-shell steps only; machine-learned potential)

(reaction energy, barrier; kcal/mol)
C1=C2CNCN2N1.N=C=CCC=O | N#C[C@@H](CC=O)[C@@]12CNCN1NC2 | -64 ± 1 | 15 ± 1
BC.FCc1ccccc1 | CBC1C=C(CF)C=CC1 | 0 ± 1 | 18 ± 1
CC(=O)OC(=O)CC(C)C.CN | CNC(C)(O)OC(=O)CC(C)C | -11 ± 1 | 28 ± 1
C=C(F)OC=S.NC1=NCSC1 | C=C(F)OC(S)NC1=NCSC1 | -13 ± 1 | 28 ± 1
C=C(N)N.COC([SiH3])=S | COC([SiH3])SCC(=N)N | -14 ± 1 | 28 ± 1
C=P.CSCC(=O)OC(C)=O | C=C(OPC)OC(=O)CSC | -14 ± 1 | 30 ± 1
C=C(N)C(O)=S.O=COCBr | N/C(CC(=O)OCBr)=C(\O)S | -14 ± 1 | 34 ± 1
CC(=O)CF.CCO | CCOC(C)(O)CF | -13 ± 1 | 35 ± 1
Cl.N#CCCF | N=C(Cl)CCF | -4 ± 1 | 36 ± 1
CCCC(=O)OC(C)=O.CCO | CCCC(O)(OCC)OC(C)=O | -13 ± 1 | 36 ± 1
CC(=O)OC(=O)CCO.Nc1ccccc1 | CC(=O)O[C@@](O)(CCO)[C@@H]1C=CC=CC1=N | 20 ± 1 | 37 ± 1
FC[SiH3].O=CO | OCO[SiH2]CF | -28 ± 1 | 38 ± 1
CC(=O)OC(=O)CCl.S | CC(=O)OC(O)(S)CCl | -8 ± 1 | 39 ± 1
BO.O=C(O)CF | BOC(O)(O)CF | 1 ± 1 | 40 ± 1
CC(=O)OC(=O)CO.CCO | CCOC(C)(O)OC(=O)CO | -12 ± 1 | 41 ± 1
CC(=O)OC(=O)CCC(=O)O.O | CC(O)(O)OC(=O)CCC(=O)O | -10 ± 1 | 42 ± 1
C=[N+](C)[O-].CCF | CN(O)CCCF | -19 ± 1 | 45 ± 1
C#N.N#Cc1ccc(CF)cc1 | N#CC1=CC(C=N)/C(=C\F)C=C1 | 21 ± 1 | 51 ± 1
C=CN(C)C.CC(=O)OC(=O)CF | C=C(OCCN(C)C)OC(=O)CF | 10 ± 1 | 55 ± 1
C=CC(=C)C.COCF | CC(C)=CCCOCF | -21 ± 1 | 56 ± 2
CC(F)C(N)=O.SN1CCCN1 | C[C@@H](F)[C@](N)(O)[C@@H]1CCN(S)N1 | 0 ± 1 | 80 ± 1
CC(=O)OCC(=O)OC(C)=O.CS | CSOC(C)OC(=O)COC(C)=O | 8 ± 1 | 85 ± 2
C#N.CC(=O)OC(=O)CCO | CC(=O)OC(=O)C(C=N)CO | -8 ± 1 | 88 ± 1
C1=CCC=C1.CC(=O)OC(=O)CCC#N | CC(=O)O[C@@](O)(CCC#N)[C@H]1C=C=CC1 | 55 ± 2 | 94 ± 1
C=CC=C.FCC1CCC1 | C=C[C@@H](C)[C@@H]1CC[C@@H]1CF | -22 ± 1 | 96 ± 1